Loss of ethylene, calculated (electronic energies, gas phase; closed-shell steps only; from a machine-learned potential)

(barrier; kJ/mol)
C=C(SCC)C(C)(C)Br | C=C.CC(=S)C(C)(C)Br | 183 ± 3
C=C(/C=C(/C)PCC)CCl | C=C.C=C(CCl)CC(C)=P | 219 ± 3
CCS/C=C(/O)CC | C=C.CCC(O)C=S | 224 ± 2
CCB(C)N(C)O | C=C.CBN(C)O | 241 ± 2
C=CS/C(CC)=C(/C)N | C=C.CCC(=S)C(C)=N | 242 ± 3
CCC1=NNN1CC | C=C.CCC1=NNN1 | 247 ± 2
CCC=C=C(C)CBr | C#CC(C)CBr.C=C | 256 ± 2
CCC1(C)SCC=C1C | C=C.CC1=C(C)SCC1 | 256 ± 3
CCC/C(=N\C)C(C)=O | C=C.C=C(NC)C(C)=O | 262 ± 3
CCN1CC(C(C)=O)=C1O | C=C.CC(=O)C1=C(O)NC1 | 343 ± 3
C=CC(O)OCOC | C=C.COCOC=O | 348 ± 2
CCC(C)(C)C(C)(C=O)NC | C=C.CNC(C)(C=O)C(C)C | 464 ± 3